Isomers, calculated energies in kJ/mol (electronic energies, gas phase; best shapes found)

O=C1CNC(F)=C1Cl  0
O=C1[C@H](Cl)[C@@]2(F)CN12  156 ± 2
O=C=C(Cl)C1(F)CN1  171 ± 2
[O-]/C(Cl)=C1\[NH+]2CC12F  342 ± 2

---

O=C(O)C1(F)NCN1C=S  0
O=C(O)/C(F)=N/C/N=C\S  13 ± 3
O=C(O)/C(F)=N\C/N=C\S  19 ± 3
N=C([N+]1=CSC1)C([O-])(O)F  143 ± 3

---

CC/N=C\C#N  0
C=N/C=C\N=C  101 ± 2
C/N=C1\C=NC1  114 ± 2
C=NC=C=NC  130 ± 2
C/N=C\C1=NC1  169 ± 2

---

CC(=N)[C@@](N)(CCl)[C@H](N)[SiH3]  0
CC(N)(NC[SiH3])C(=N)CCl  3 ± 3
C[C@]1(N)N[C@H]([SiH3])[C@]1(N)CCl  25 ± 3
C[C@]1(N)[NH2+][C@H]([SiH2-])[C@]1(N)CCl  168 ± 3

---

CCC1CC=COC1  0
C=C1CC(CC)CO1  3 ± 1
C#CCC(CC)CO  119 ± 1

---

C[SiH2]C1CCN=C(C)C1  0
C=C1CC([SiH2]C)CCN1  23 ± 3
C=CC(CC(C)=N)[SiH2]C  66 ± 3
C=NC(=C)CC(C)[SiH2]C  100 ± 3
[CH-]=C1CC([SiH2]C)CC[NH2+]1  319 ± 3